Loss of ketene: 6 computed examples (gas phase, no zero-point energy; products apart; closed-shell steps only; from a machine-learned potential)

barrier, reaction energy in kJ/mol
C=CN(C)C(C)C(=C)O>>C=C=O.C=CN(C)CC  421 ± 3  79 ± 3
CC(=O)C#CC(C)(C)[SiH](C)C>>C#CC(C)(C)[SiH](C)C.C=C=O  330 ± 3  125 ± 3
COC(=O)C(N)C(C)=O>>C=C=O.CO/C(O)=C\N  257 ± 3  235 ± 3
C=C(O)C(CN)COC>>C=C=O.COCCCN  385 ± 3  70 ± 3
C=C(S)C(O)(Cl)C(C)=O>>C/C(S)=C(\O)Cl.C=C=O  291 ± 9  126 ± 3
C#CC(Br)(CC)C(C)=O>>C=C=C(Br)CC.C=C=O  281 ± 3  108 ± 3